Isomers, calculated energies in kcal/mol (electronic energies, gas phase; best shapes found; ±0.8 kcal/mol)

C=C1CONC1F  0.0
F[C@H]1NO[C@H]2C[C@@H]12  7.8
ONC(F)C1C=C1  38.1

---

CC1=C(Br)CN2O[C@]2(C)[C@@H]1Br  0.0
C=C1[C@H](Br)[C@@]2(C)ONC[C@@]12Br  7.2
C=C1ONCC(Br)=C(C)C1Br  8.3
C=C=C(Br)/C(C)=C(/Br)CNO  32.2